Hydrogen shift: 6 computed examples (gas phase, electronic energies; closed-shell steps only; ±0.6 kcal/mol)

reaction energy in kcal/mol
CCN1C[C@@H](S)S[C@H]2C[C@H]21>>CC[NH+]1C[C-](S)SC2CC21  +54.5
Oc1cccc(CCl)c1>>O=C1C=C(CCl)C=CC1  +17.9
CSC1CBCN1>>CSC1=[NH+]C[BH2-]C1  +8.9
FCC1NCCN1>>FCC1N[CH-]C[NH2+]1  +71.1
C=C1NCCC1(C)C=O>>C=C1[NH2+]C[CH-]C1(C)C=O  +76.8
CC1CCSB1CCl>>CC1CC=[S+][BH-]1CCl  +34.3